Easiest reactions found, calculated (gas phase, no zero-point energy; reactants and products apart; machine-learned potential)

Reactions of CC1CP1.ClC1(Br)C=CC1

| product | reaction energy (kJ/mol) | barrier (kJ/mol) | kind |
|---|---|---|---|
| C[C@@H]1CP1[C@H]1C[C@](Cl)(Br)C1 | -138 ± 3 | 180 ± 3 | addition |

* * *

Reactions of C[C@@]1(Cl)OC[C@@H]1O

| product | reaction energy (kJ/mol) | barrier (kJ/mol) | kind |
|---|---|---|---|
| C=C1OCC1O.Cl | 102 ± 2 | 136 ± 2 | loss of hydrogen chloride |
| CC1OCC1=O.Cl | 52 ± 2 | 223 ± 2 | loss of hydrogen chloride |
| C[C]OCC=O.Cl | 281 ± 2 | 235 ± 2 | loss of hydrogen chloride |
| CC(=O)C(O)CCl | -76 ± 2 | 244 ± 2 |  |
| C/C(Cl)=C/O.C=O | 60 ± 2 | 289 ± 9 | retro-[2+2] cycloaddition |
| COC(C)(Cl)C=O | -13 ± 2 | 364 ± 2 |  |